Calculated reactions, lowest barriers found (gas phase, electronic energies; reactants and products apart; closed-shell steps only; ±0.6 kcal/mol)

Start: CC(P)ON.NC1OC(=O)P1

| product | reaction energy (kcal/mol) | barrier (kcal/mol) |
|---|---|---|
| C[C@@H](ON)PC(=O)P[C@H](N)O | -11.1 | 67.0 |

---

Start: CO[C@@H](N)[C@@H](F)CCCl

| product | reaction energy (kcal/mol) | barrier (kcal/mol) |
|---|---|---|
| COC(N)/C=C/CCl.F | +15.8 | 60.7 |
| CO/C(N)=C/CCCl.F | +11.2 | 65.0 |
| CO.N/C=C(/F)CCCl | +20.3 | 70.6 |